Easiest reactions found, calculated (gas phase, electronic energies; reactants and products apart; closed-shell steps only; from a machine-learned potential)

**C[C@@H](C#CCN)[C@@]1(Br)CN1**
- Br.CC(C#CCN)C1=NC1: activation energy 40.5 ± 0.7 kcal/mol, energy change 24.5 ± 0.7 kcal/mol  (loss of hydrogen bromide)
- C/N=C(\Br)C(C)C#CCN: activation energy 59.9 ± 0.7 kcal/mol, energy change -16.5 ± 0.7 kcal/mol


**C=C(C)CF.c1c[nH]cn1**
- C[C@@]1(CF)C[C@@H]2C=N[C@H]1N2: activation energy 28.1 ± 0.7 kcal/mol, energy change -5.7 ± 0.7 kcal/mol  ([4+2] cycloaddition)
- CC(C)(CF)C1C=NC=N1: activation energy 46.4 ± 0.7 kcal/mol, energy change -10.0 ± 0.7 kcal/mol  (addition)
- C/C(=C\F)CC1CNC=N1: activation energy 48.0 ± 0.7 kcal/mol, energy change -4.4 ± 0.7 kcal/mol  (addition)
- C=C(CF)CC1CNC=N1: activation energy 48.2 ± 0.7 kcal/mol, energy change -2.2 ± 0.7 kcal/mol  (addition)
- C=C(CF)CC1CN=CN1: activation energy 48.4 ± 0.7 kcal/mol, energy change -2.3 ± 0.7 kcal/mol  (addition)
- C[C@@H](CF)C[C@H]1C=NC=N1: activation energy 49.2 ± 0.7 kcal/mol, energy change -7.6 ± 0.7 kcal/mol  (addition)
- C[C@@H](CF)C[C@@H]1C=NC=N1: activation energy 49.6 ± 0.7 kcal/mol, energy change -8.2 ± 0.7 kcal/mol  (addition)
- CC(C)(CF)C1N=CC=N1: activation energy 53.1 ± 0.7 kcal/mol, energy change -11.3 ± 0.7 kcal/mol  (addition)
- CC(CF)Cn1ccnc1: activation energy 56.4 ± 0.7 kcal/mol, energy change -21.2 ± 0.7 kcal/mol  (addition)
- CC(C)(CF)n1ccnc1: activation energy 61.8 ± 0.7 kcal/mol, energy change -21.5 ± 0.7 kcal/mol  (addition)


**CCSC(C)(O)NC=O**
- CCSC(C)=O.N=CO: activation energy 25.4 ± 0.6 kcal/mol, energy change 11.6 ± 0.6 kcal/mol
- C/C(O)=N/C=O.CCS: activation energy 43.0 ± 0.6 kcal/mol, energy change 12.2 ± 0.6 kcal/mol
- CC(=O)NC=O.CCS: activation energy 47.5 ± 0.6 kcal/mol, energy change 2.2 ± 0.6 kcal/mol
- CCSC(C)(O)/N=C/O: activation energy 48.1 ± 0.6 kcal/mol, energy change 11.6 ± 0.6 kcal/mol  ([1,3] hydrogen shift)
- CCS/C(C)=N/C=O.O: activation energy 58.8 ± 0.6 kcal/mol, energy change 15.9 ± 0.6 kcal/mol  (loss of water)


**C=C/C=C/CN.N**
- C=C[CH-]C([NH3+])CN: activation energy 36.4 ± 0.5 kcal/mol, energy change 36.1 ± 0.5 kcal/mol  (addition)


**C/C(=N/N)C1(C)CC1**
- CC/C(C)=C(\C)N=N: activation energy 55.0 ± 0.6 kcal/mol, energy change -3.8 ± 0.6 kcal/mol
- CC#[N+][NH-].CC1CC1: activation energy 80.2 ± 0.6 kcal/mol, energy change 48.4 ± 0.6 kcal/mol
- C.CC(N=N)=C1CC1: activation energy 82.2 ± 0.6 kcal/mol, energy change 34.9 ± 0.6 kcal/mol  (loss of methane)


**C/C(Br)=C/C1CO1**
- C/C(Br)=C/CC=O: activation energy 48.2 ± 2.1 kcal/mol, energy change -22.1 ± 0.5 kcal/mol
- CC(=O)/C=C(/C)Br: activation energy 63.2 ± 2.1 kcal/mol, energy change -26.7 ± 0.5 kcal/mol
- Br.C=C=CC1CO1: activation energy 65.4 ± 0.5 kcal/mol, energy change 33.9 ± 0.5 kcal/mol  (loss of hydrogen bromide)
- CC(Br)=C=CCO: activation energy 69.0 ± 0.5 kcal/mol, energy change 2.5 ± 0.5 kcal/mol
- C=C(Br)/C=C/CO: activation energy 73.5 ± 0.6 kcal/mol, energy change -10.6 ± 0.5 kcal/mol
- CC1(Br)C=CCO1: activation energy 78.3 ± 0.5 kcal/mol, energy change -26.2 ± 0.5 kcal/mol  ([1,3] shift of a group)


**C/C(N=N)=C(/F)C(C)O**
- CC1=NN[C@@]1(F)[C@H](C)O: activation energy 42.5 ± 0.6 kcal/mol, energy change -2.6 ± 0.6 kcal/mol  (ring closure (ring of 4))
- CC(=N/N)/C(F)=C(/C)O: activation energy 50.0 ± 0.7 kcal/mol, energy change -14.7 ± 0.6 kcal/mol  ([1,5] hydrogen shift)
- C=C/C(F)=C(\C)N=N.O: activation energy 69.8 ± 0.6 kcal/mol, energy change 10.2 ± 0.6 kcal/mol  (loss of water)
- C[C@@H](N=N)[C@]1(F)O[C@@H]1C: activation energy 72.9 ± 0.6 kcal/mol, energy change 7.3 ± 0.6 kcal/mol


**C=NC1(CF)NOCC1=S**
- C=N.FCC1=NOCC1=S: activation energy 50.8 ± 0.7 kcal/mol, energy change 6.0 ± 0.7 kcal/mol
- FCC12NCSC1=CON2: activation energy 51.4 ± 0.7 kcal/mol, energy change -9.0 ± 0.7 kcal/mol